Calculated reaction energies (gas phase, no zero-point energy; products apart; ±0.03 eV)

reaction, reaction energy (eV)
C=C(C)SC(S)CS>>CC(C)=S.S=CCS  +0.74
C=C(C)SC(S)CS>>C=C(C)S.S=CCS  +0.93
C=C(C)SC(S)CS>>CC(C)=S.S/C=C/S  +0.79
C=C(C)SC(S)CS>>C[C@@H]1CS[C@@H](CS)S1  -0.85
C=C(C)SC(S)CS>>CC(=S)CC(S)CS  -0.21
C=C(C)SC(S)CS>>C=C(C)SCS.C=S  +1.21
CC[C@@]12CCN[C@@H](N1)O2>>CCC(=O)CCNC=N  -0.92
CC[C@@]12CCN[C@@H](N1)O2>>CCC(=N)CCNC=O  -1.17
CC[C@@]12CCN[C@@H](N1)O2>>CCC1=CCNC(O)N1  -0.62
CC#CO/C(C)=C/NO>>C=C(C=N)OC#CC.O  -1.27
CC#CO/C(C)=C/NO>>C=C=CNO.CC=C=O  +0.02
CC#CO/C(C)=C/NO>>C/C=C1\OC1(C)/C=N/O  -1.28
CC#CO/C(C)=C/NO>>C=C=C1OC1(C)CNO  +0.09